Halogen transfer, calculated barrier (gas phase, no zero-point energy; relative to the pair in contact; closed-shell steps only; machine-learned potential)

(barrier; kJ/mol)
CC#[O+].CC(S)Br → CC(=O)Br.CC=[SH+]: 15 ± 2
O=CCCBr.[C-]#N → N#CBr.[CH2-]CC=O: 238 ± 9
CC#[O+].CC(Br)c1ccc(F)cc1 → CC(=O)Br.C[CH+]c1ccc(F)cc1: 8 ± 4
C=[O+]C.CC(Br)OC(F)(F)F → CC(Br)[O+]=C(F)F.COCF: 94 ± 3
CC#[O+].FC(F)(F)CCBr → CC(=O)F.F[C+](F)CCBr: 94 ± 3